Computed reactions, easiest found (gas phase, electronic energies; from a machine-learned potential)

reactant: C[C@@H]1C(C)(C)[C@@]1(C)C=S
product: C=C(C)C(C)/C(C)=C/S
barrier: 1.80 ± 0.03 eV
reaction energy: -0.16 ± 0.03 eV

reactant: C[C@@H]1C(C)(C)[C@@]1(C)C=S
product: CC(=C=S)C(C)C(C)C
barrier: 1.85 ± 0.09 eV
reaction energy: -0.13 ± 0.03 eV

reactant: C[C@@H]1C(C)(C)[C@@]1(C)C=S
product: C=CC(C)(C)/C(C)=C/S
barrier: 1.88 ± 0.03 eV
reaction energy: -0.08 ± 0.03 eV